Calculated relative energies of isomers, kcal/mol (gas phase, electronic energies; best shapes found; from a machine-learned potential, ±0.6 kcal/mol)

isomer,energy
C[C@H]1COCC[Si@H]1O,0.0
CC1(O)COCC[SiH2]1,41.9
COCC[SiH2]C(C)=O,51.5
CCOCC1(C)O[SiH2]1,53.2

---

isomer,energy
C[C@]12C[C@H]1CCC=CO2,0.0
C=C/C=C/C(C)(O)C=C,2.9
C=C[C@H]1C[C@@](C)(C=C)O1,11.5

---

isomer,energy
FCCC#CC#CCl,0.0
C=C1CC(Cl)=C=C1F,4.2
FC(C#CCl)=C1CC1,9.6
FC(=C=CCl)C1=CC1,19.7
FC12C(Cl)=C1C21CC1,34.9
FC1=C(Cl)C1=C1CC1,35.4

---

isomer,energy
CC(=N)C(C)N(C)O,0.0
C=C(N)C(C)N(C)O,2.7
CC(=[NH2+])C(C)N(C)[O-],29.0
[CH-]=C([NH3+])C(C)N(C)O,74.4

---

isomer,energy
C[C@@H]1CC[C@@H]1C(=N)F,0.0
N=C(F)CC1CCC1,0.7
N[C@]1(F)C[C@@H]2CC[C@@H]21,11.7

---

isomer,energy
C[C@H](F)[C@@H]1OCN[C@@H]1O,0.0
C[C@H](F)[C@@H]1OCN[C@H]1O,0.1
C[C@H](F)[C@@H](C=O)OCN,7.2
CC(F)/C(=C\O)OCN,18.4